Computed reactions and barriers (electronic energies, gas phase; reactants and products apart; closed-shell steps only; from a machine-learned potential)

CS[C:1]1(C)[CH2:2]C(Br)=N[CH2:3][O:4]1 → BrC(N=[CH2:3])=[CH2:2].CS[C:1](C)=[O:4] (retro-[4+2] cycloaddition): broken C1-C2, C3-O4; activation energy 53.1 ± 0.8 kcal/mol, ΔE 27.4 ± 0.7 kcal/mol

C[S:1][C:2]1([CH3:3])CC(Br)=NCO1 → BrC1=NCO[C:2](=[CH2:3])C1.C[SH:1] (loss of methanethiol): broken S1-C2, C3-H4; formed S1-H4; activation energy 62.2 ± 0.7 kcal/mol, ΔE 28.6 ± 0.7 kcal/mol

CS[C:1]1(C)[CH2:2]C(Br)=NC[O:3]1 → CS/[C:1](C)=[CH:2]\C(Br)=N/C[OH:3] (rearrangement): broken C1-O3, C2-H4; formed O3-H4; activation energy 71.2 ± 0.7 kcal/mol, ΔE 17.3 ± 0.7 kcal/mol

C[S:1][C:2]1(C)CC(Br)=NC[O:3]1 → C[S+:1]1[C-:2](C)CC(Br)=NC[O:3]1 ([1,2] shift of a group): broken C2-O3; formed S1-O3; activation energy 75.1 ± 0.7 kcal/mol, ΔE 52.0 ± 0.7 kcal/mol

CS[C:1]1([CH3:2])CC(Br)=NC[O:3]1 → CS[C:1](C/C(Br)=N\C[OH:3])=[CH2:2] (rearrangement): broken C1-O3, C2-H4; formed O3-H4; activation energy 76.0 ± 0.7 kcal/mol, ΔE 21.5 ± 0.7 kcal/mol

CS[C:1]1(C)CC(Br)=N[CH2:2][O:3]1 → CS[CH:1](C)C/C(Br)=N\[CH:2]=[O:3] (rearrangement): broken C1-O3, C2-H4; formed C1-H4; activation energy 103.3 ± 2.2 kcal/mol, ΔE 2.1 ± 0.7 kcal/mol

* * *

CC[N:1]1CCC(=S)[CH2:2][O:3]1 → CC[NH:1]CCC(=S)[CH:2]=[O:3] (rearrangement): broken N1-O3, C2-H4; formed N1-H4; activation energy 51.5 ± 0.6 kcal/mol, ΔE -25.3 ± 0.7 kcal/mol

CCN1OC[C:2](=S)C[CH2:1]1 → CC[N+]1=[CH:1]C[CH:2]([S-])CO1 (hydrogen shift): broken C1-H3; formed C2-H3; activation energy 58.1 ± 0.7 kcal/mol, ΔE 32.4 ± 0.6 kcal/mol

C[CH2:1][N:2]1CCC(=S)C[O:3]1 → C/[CH:1]=[N:2]/CCC(=S)C[OH:3] (rearrangement): broken C1-H4, N2-O3; formed O3-H4; activation energy 58.5 ± 0.6 kcal/mol, ΔE -27.2 ± 0.7 kcal/mol

CCN1C[CH2:1]C(=[S:2])CO1 → CCN1C[CH:1]=C([SH:2])CO1 ([1,3] hydrogen shift): broken C1-H3; formed S2-H3; activation energy 61.1 ± 0.6 kcal/mol, ΔE 1.7 ± 0.6 kcal/mol

C[CH2:1][N:2]1CCC(=S)C[O:3]1 → C/[CH:1]=[N:2]\CCC(=S)C[OH:3] (rearrangement): broken C1-H4, N2-O3; formed O3-H4; activation energy 61.6 ± 0.7 kcal/mol, ΔE -24.8 ± 0.6 kcal/mol

S=C1CC[N:3]([CH2:2][CH3:1])[O:4]C1 → S=C1CC[N:3]([CH3:1])[CH2:2][O:4]C1 (rearrangement): broken C1-C2, N3-O4; formed C1-N3, C2-O4; activation energy 92.8 ± 0.6 kcal/mol, ΔE -21.4 ± 0.6 kcal/mol

* * *

CO[CH:1]([OH:2])[N:3](N)C#[N:4] → CO[CH:1]=[O:2].N[N:3]=C=[NH:4] (fragmentation): broken C1-N3, O2-H5; formed N4-H5; activation energy 34.3 ± 0.6 kcal/mol, ΔE 8.9 ± 0.6 kcal/mol

C[O:1][CH:2](N(N)C#N)[OH:3] → C[OH:1].N#CN(N)[CH:2]=[O:3] (loss of methanol): broken O1-C2, O3-H4; formed O1-H4; activation energy 45.7 ± 0.6 kcal/mol, ΔE 6.8 ± 0.6 kcal/mol

C[O:1][CH:2](O)[N:3](N)[C:4]#N → C[O:1][C:4]#N.N/[N:3]=[CH:2]\O (fragmentation): broken O1-C2, N3-C4; formed O1-C4; activation energy 59.5 ± 0.6 kcal/mol, ΔE 15.8 ± 0.6 kcal/mol

COC(O)N([NH2:1])[C:2]#[N:3] → COC(O)N1[NH:1][C:2]1=[NH:3] (rearrangement): broken N1-H4; formed N1-C2, N3-H4; activation energy 94.5 ± 0.6 kcal/mol, ΔE 22.8 ± 0.6 kcal/mol

* * *

C=C(OC)[CH:1]1[C:2](=C=O)[C:3]1=O → C=C(OC)[C:1](=[C:2]=C=O)[CH:3]=O (rearrangement): broken C1-H4, C2-C3; formed C3-H4; activation energy 58.0 ± 0.4 kcal/mol, ΔE -8.1 ± 0.4 kcal/mol

COC(=[CH2:1])[CH:2]1C(=O)C1=C=O → CO/C([CH3:1])=[C:2]1/C(=O)C1=C=O ([1,3] hydrogen shift): broken C2-H3; formed C1-H3; activation energy 72.5 ± 0.4 kcal/mol, ΔE 2.2 ± 0.4 kcal/mol

C=C(OC)[CH:1]1C(=O)[C:3]1=[C:2]=O → C=C(OC)[C:1]1=[CH:3]C1=O.[O+]#[C-:2] (loss of carbon monoxide): broken C1-H4, C2-C3; formed C3-H4; activation energy 82.2 ± 0.4 kcal/mol, ΔE 0.5 ± 0.4 kcal/mol

* * *

CCC[SH:1].C[C:2](C(N)F)=[O:3] → CCC[S:1][C@@:2](C)([C@@H](N)F)[OH:3] (addition): broken S1-H4; formed S1-C2, H4-O3; activation energy 37.0 ± 0.7 kcal/mol, ΔE -11.7 ± 0.7 kcal/mol

* * *

CC(C)[C@:1]1(O)[NH:2][C@:3]1(C)[Cl:4] → CC(C)[C:1](O)([C:3](C)=[NH:2])[Cl:4] (rearrangement): broken C1-N2, C3-Cl4; formed C1-Cl4; activation energy 33.6 ± 0.6 kcal/mol, ΔE -16.6 ± 0.6 kcal/mol

CC(C)[C@@:1]1([OH:2])[C@@](C)(Cl)[NH:3]1 → CC(C)[C:1]1=[N:3]C1(C)Cl.[OH2:2] (loss of water): broken C1-O2, N3-H4; formed O2-H4; activation energy 62.5 ± 0.7 kcal/mol, ΔE 18.2 ± 0.6 kcal/mol

C[C@]1(Cl)N[C@:2]1([CH:1](C)C)[OH:3] → CC1(Cl)N[C:2]1=[C:1](C)C.[OH2:3] (loss of water): broken C1-H4, C2-O3; formed O3-H4; activation energy 81.8 ± 0.6 kcal/mol, ΔE 24.3 ± 0.6 kcal/mol

* * *

ClC1NC[C:2]1=[O:1].O=c1ooc([OH:4])[cH:3]1 → O=C1OOC(=[O:4])[CH:3]1[C@@:2]1([OH:1])CN[C@H]1Cl (addition): broken O4-H5; formed O1-H5, C2-C3; activation energy 12.3 ± 0.9 kcal/mol, ΔE -26.9 ± 0.9 kcal/mol

ClC1N[CH2:2]C1=[O:1].O=c1oo[c:4](O)[cH:3]1 → O=C1OO[C@@:4](O)([O:1]C2=[CH:2]N[C@H]2Cl)[CH2:3]1 (addition): broken C2-H5; formed O1-C4, H5-C3; activation energy 42.0 ± 0.9 kcal/mol, ΔE 2.3 ± 0.9 kcal/mol

O=[C:1]1CN[CH:2]1Cl.O=c1cc([OH:3])oo1 → O=c1cc([O:3][C:1](=O)CN[CH2:2]Cl)oo1 (two become one): broken C1-C2, O3-H4; formed C1-O3, C2-H4; activation energy 44.0 ± 0.9 kcal/mol, ΔE -30.2 ± 0.9 kcal/mol

* * *

C=C(Cl)OC/C(=N/[NH2:1])[S:2][NH2:3] → C=C(Cl)OCC(N=[NH:1])=[S:2].[NH3:3] (loss of ammonia): broken N1-H4, S2-N3; formed N3-H4; activation energy 34.6 ± 0.7 kcal/mol, ΔE 21.3 ± 0.7 kcal/mol

N/N=C(/COC(Cl)=[CH2:1])[S:2][NH2:3] → N/N=C(/C/[O+]=C(/Cl)[CH2:1][NH2:3])[S-:2] ([1,6] shift of a group): broken S2-N3; formed C1-N3; activation energy 55.0 ± 2.1 kcal/mol, ΔE 36.7 ± 2.1 kcal/mol

N/N=C(/CO[C:2](=[CH2:1])[Cl:3])SN → N/N=C(/CO[C:2]#[CH:1])SN.[ClH:3] (loss of hydrogen chloride): broken C1-H4, C2-Cl3; formed Cl3-H4; activation energy 64.5 ± 0.7 kcal/mol, ΔE 40.9 ± 0.7 kcal/mol